Lowest calculated barriers found (gas phase, no zero-point energy; reactants and products apart)

{
 "reactant": "C=CCC(C)(Cl)C=C",
 "reactions_kcal_mol": [
  {
   "product": "C=CCC/C=C(\\C)Cl",
   "barrier": 37,
   "reaction_energy": 0,
   "error": 1,
   "type": "[3,3] sigmatropic shift"
  },
  {
   "product": "C=CCC(=C)C=C.Cl",
   "barrier": 49,
   "reaction_energy": 17,
   "error": 1,
   "type": "loss of hydrogen chloride"
  },
  {
   "product": "C[C@@]1(Cl)C[C@@H]2CC[C@@H]21",
   "barrier": 54,
   "reaction_energy": 5,
   "error": 2
  },
  {
   "product": "C=CC.C=CC(=C)Cl",
   "barrier": 60,
   "reaction_energy": 22,
   "error": 1,
   "type": "loss of propene"
  },
  {
   "product": "CC1=CCCC(Cl)C1",
   "barrier": 62,
   "reaction_energy": -25,
   "error": 1
  },
  {
   "product": "C=C=C(C)CC=C.Cl",
   "barrier": 62,
   "reaction_energy": 29,
   "error": 1,
   "type": "loss of hydrogen chloride"
  },
  {
   "product": "C/C=C(\\C)Cl.C=C=C",
   "barrier": 71,
   "reaction_energy": 34,
   "error": 1
  }
 ]
}

* * *

{
 "reactant": "CCCSNCO",
 "reactions_kcal_mol": [
  {
   "product": "C=O.CCCSN",
   "barrier": 48,
   "reaction_energy": 19,
   "error": 1,
   "type": "loss of formaldehyde"
  },
  {
   "product": "C=NSCCC.O",
   "barrier": 60,
   "reaction_energy": 11,
   "error": 1,
   "type": "loss of water"
  },
  {
   "product": "CCCS.N=CO",
   "barrier": 84,
   "reaction_energy": -1,
   "error": 1
  }
 ]
}

* * *

{
 "reactant": "CC(C)SC=S.OC1=NCCN1",
 "reactions_kcal_mol": [
  {
   "product": "CC(C)SCSN1CCNC1=O",
   "barrier": 22,
   "reaction_energy": -24,
   "error": 1,
   "type": "addition"
  },
  {
   "product": "CC(C)S[C@@H](S)[C@]1(O)N=CCN1",
   "barrier": 37,
   "reaction_energy": -8,
   "error": 1,
   "type": "addition"
  }
 ]
}

* * *

{
 "reactant": "C=CC(C)(O)C(=C)O",
 "reactions_kcal_mol": [
  {
   "product": "C/C=C(/C)O.C=C=O",
   "barrier": 42,
   "reaction_energy": 11,
   "error": 1,
   "type": "loss of ketene"
  },
  {
   "product": "C=CC(C)(O)C(C)=O",
   "barrier": 60,
   "reaction_energy": -11,
   "error": 1,
   "type": "[1,3] hydrogen shift"
  },
  {
   "product": "CC1(O)CCCC1=O",
   "barrier": 63,
   "reaction_energy": -30,
   "error": 2
  },
  {
   "product": "C=C1O[C@@H](C)[C@@]1(C)O",
   "barrier": 64,
   "reaction_energy": 4,
   "error": 1
  },
  {
   "product": "C=CC(=C)C(=C)O.O",
   "barrier": 72,
   "reaction_energy": 13,
   "error": 1,
   "type": "loss of water"
  },
  {
   "product": "C=C=C(C)C(=C)O.O",
   "barrier": 83,
   "reaction_energy": 21,
   "error": 1,
   "type": "loss of water"
  },
  {
   "product": "C=C.C=C(O)C(C)=O",
   "barrier": 87,
   "reaction_energy": 7,
   "error": 1,
   "type": "loss of ethylene"
  },
  {
   "product": "C=C=O.C=CC(C)O",
   "barrier": 97,
   "reaction_energy": 18,
   "error": 1,
   "type": "loss of ketene"
  }
 ]
}

* * *

{
 "reactant": "C1CNSSC1.CC1(F)CN2ON2S1",
 "reactions_kcal_mol": [
  {
   "product": "CC(F)(CN1NCCCS1=S)SN=O",
   "barrier": 28,
   "reaction_energy": -31,
   "error": 1
  }
 ]
}

* * *

{
 "reactant": "C=C(C)CO/C=N/C",
 "reactions_kcal_mol": [
  {
   "product": "C=C(C)CN(C)C=O",
   "barrier": 39,
   "reaction_energy": -18,
   "error": 1,
   "type": "[3,3] sigmatropic shift"
  },
  {
   "product": "C/N=C/OC=C(C)C",
   "barrier": 49,
   "reaction_energy": -2,
   "error": 1
  }
 ]
}

* * *

{
 "reactant": "CP1COC1O",
 "reactions_kcal_mol": [
  {
   "product": "CP(C=O)CO",
   "barrier": 42,
   "reaction_energy": -8,
   "error": 1
  },
  {
   "product": "C=PC.O=CO",
   "barrier": 46,
   "reaction_energy": -6,
   "error": 1,
   "type": "retro-[2+2] cycloaddition"
  },
  {
   "product": "C/P=C\\O.C=O",
   "barrier": 50,
   "reaction_energy": 17,
   "error": 1,
   "type": "retro-[2+2] cycloaddition"
  },
  {
   "product": "CPCOC=O",
   "barrier": 68,
   "reaction_energy": -20,
   "error": 1
  }
 ]
}

* * *

{
 "reactant": "ClC1CCCSC1",
 "reactions_kcal_mol": [
  {
   "product": "ClCC1CCCS1",
   "barrier": 47,
   "reaction_energy": 3,
   "error": 1
  },
  {
   "product": "C1=CSCCC1.Cl",
   "barrier": 59,
   "reaction_energy": 19,
   "error": 1,
   "type": "loss of hydrogen chloride"
  },
  {
   "product": "C1=CCSCC1.Cl",
   "barrier": 60,
   "reaction_energy": 21,
   "error": 1,
   "type": "loss of hydrogen chloride"
  },
  {
   "product": "ClCC1CCSC1",
   "barrier": 76,
   "reaction_energy": 4,
   "error": 1
  },
  {
   "product": "C=CCC(Cl)CS",
   "barrier": 82,
   "reaction_energy": 22,
   "error": 2
  },
  {
   "product": "CC(Cl)CCC=S",
   "barrier": 83,
   "reaction_energy": 19,
   "error": 2
  }
 ]
}